Isomers, calculated energies in kcal/mol (gas phase, electronic energies; best shapes found; ±0.6 kcal/mol)

CCO/C=C1\OC[C@@H](O)[C@@H]1C < CCO/C=C(\OC)C(C)C=O < CCO/C=C(/CC)OCC=O
0, 11, 12

CO[C@@H]1CCC(=N)[C@H]1S < CC[C@@H](OC)[C@H](S)C#N < CC[C@@H](OC)[C@@H]1SC1=N < CO[C@H]1[C@H](S)[C]N[C@@H]1C
0, 2, 18, 36

C=CC1=C(N)C(O)(C=C)CC1 < C=CC1(O)CC/C(=C/C)C1=N < C=CC1(O)CCC2(CC2)C1=N
0, 2, 8

OB1OCCCC1Br ≈ C[C@@H]1C[C@@H](Br)B(O)O1 < C=CCC(Br)B(O)O ≈ C=CC(Br)CB(O)O < OB(O)C[C@@H]1C[C@H]1Br
0, 0, 8, 8, 18

CC#C/C(C)=C/C(C)=O < CC#CC1C=C(C)OC1 < CC#CC1(C)C=CCO1 < CC#CC(C#CC)CO < C=C=CC(C#CC)CO
0, 7, 12, 32, 34

C=C1C=C(CF)B(CO)O1 < C=C1C=C(CF)OB1CO < CC1=[O+][B-]2(CO2)C(CF)=C1 < C=C1OB(CO)[C@@H]2[C@@H](F)[C@H]12
0, 6, 7, 13